Computed activation energies (gas phase, electronic energies; relative to separate molecules; machine-learned potential)

NCOC(=O)CC1(O)CC1
* C=N.O=C(O)CC1(O)CC1, activation energy 115 ± 3 kJ/mol
* OC1(CC2(O)NCO2)CC1, activation energy 289 ± 3 kJ/mol
* CCC(=O)CC(=O)OCN, activation energy 323 ± 3 kJ/mol
* NCOC(=O)C=C1CC1.O, activation energy 323 ± 3 kJ/mol  (loss of water)
* NCOC(=O)CC1=CC1.O, activation energy 369 ± 3 kJ/mol  (loss of water)
C/C(F)=C1\OCNC1F
* C/C(F)=C1/C=NCO1.F, activation energy 161 ± 3 kJ/mol  (loss of hydrogen fluoride)
* CC(F)(F)C1=CNCO1, activation energy 207 ± 3 kJ/mol  ([1,3] shift of a group)
* C=NC(F)/C(O)=C(/C)F, activation energy 209 ± 3 kJ/mol
* C=C(F)C1=CNCO1.F, activation energy 219 ± 3 kJ/mol  (loss of hydrogen fluoride)
* C=N[C@H](F)C(=O)[C@@H](C)F, activation energy 234 ± 3 kJ/mol
* C=N[C@H](F)C(=O)[C@H](C)F, activation energy 245 ± 3 kJ/mol
* C=C=C1OCNC1F.F, activation energy 315 ± 3 kJ/mol  (loss of hydrogen fluoride)
O=CCC(O)=[OH+]
* O=C(O)CC=[OH+], activation energy 78 ± 1 kJ/mol  ([1,5] hydrogen shift)
* OC(O)=CC=[OH+], activation energy 255 ± 1 kJ/mol  ([1,3] hydrogen shift)
C=C=C(O)CS.CC1(N=S)NO1
* C=C(C(=O)CS)N(S)C1(C)NO1, activation energy 36 ± 9 kJ/mol  (addition)
* C=C=C(O)CSS/N=C(/C)NO, activation energy 46 ± 9 kJ/mol
C[Si@H]1O[C@@]1(Br)C(=O)S
* C[Si@@H](O)[C@@]1(Br)SC1=O, activation energy 116 ± 3 kJ/mol
* C[SiH](Br)C(=O)C(=O)S, activation energy 119 ± 2 kJ/mol
* C[Si@H]1O[C@@]1(Br)C(O)=S, activation energy 134 ± 2 kJ/mol  ([1,3] hydrogen shift)
* C[Si@H]1O[C@@H](Br)C(=O)S1, activation energy 198 ± 2 kJ/mol
C[C@](O)(CS)[C@@H](N)Br
* CC(O)(C=[NH2+])CS.[Br-], activation energy 87 ± 2 kJ/mol  (dissociation)
* C/C(=C\S)C(N)Br.O, activation energy 301 ± 2 kJ/mol  (loss of water)
* C/C(=C/S)C(N)Br.O, activation energy 313 ± 2 kJ/mol  (loss of water)
* C/C(CS)=C(\N)Br.O, activation energy 317 ± 2 kJ/mol  (loss of water)
* C[C@@](S)(CO)[C@@H](N)Br, activation energy 317 ± 2 kJ/mol
* C=S.C[C@@H](O)[C@@H](N)Br, activation energy 346 ± 2 kJ/mol
* C[C@](O)(S)C[C@@H](N)Br, activation energy 354 ± 2 kJ/mol
* CC(=O)C(N)Br.CS, activation energy 367 ± 2 kJ/mol  (loss of methanethiol)
* C.NC(Br)C(=O)CS, activation energy 391 ± 2 kJ/mol  (loss of methane)